Computed reactions and their energies (electronic energies, gas phase)

reaction, reaction energy (kcal/mol)
C/N=C(/S)C(C)Cl>>CNC(=S)C(C)Cl,-18.1 ± 0.5
NOCB1CC1N>>C=[B-](C=[NH2+])CON,-17.5 ± 0.5
NOCB1CC1N>>C=C(N)BCON,-24.4 ± 0.5
C[C@@]12C[C@@H]1N=CC2=O>>CC1=C([O-])C=[N+]=CC1,+24.6 ± 2.1
C[C@@]12C[C@@H]1N=CC2=O>>C=C(C)/C=N\C=C=O,+19.6 ± 0.6
C[C@@]12C[C@@H]1N=CC2=O>>CC1=CC=NCC1=O,-13.9 ± 0.6
C[C@@]12C[C@@H]1N=CC2=O>>C=C1CC=NCC1=O,-4.7 ± 0.6
C[C@@]12C[C@@H]1N=CC2=O>>[C-]#[N+][C@H]1C[C@@]1(C)C=O,+21.1 ± 0.6
CO/C=C(\C)C(=S)C(C)N=O>>C/C=N/OC(OC)C(C)=C=S,-3.3 ± 0.8
CO/C=C(\C)C(=S)C(C)N=O>>CO/C=C(\C)C1(S)ON=C1C,-2.4 ± 0.8
CO/C=C(\C)C(=S)C(C)N=O>>COCC1(C)ON=C(C)C1=S,-31.4 ± 0.8
CO/C=C(\C)C(=S)C(C)N=O>>CO[C@@H]1ON=C(C)C(=S)[C@H]1C,-30.1 ± 0.8